Partners for NCCC(=O)O: lowest calculated barriers found (gas phase, no zero-point energy; relative to separate molecules; from a machine-learned potential, ±0.6 kcal/mol)

barrier and reaction energy in kcal/mol
phosphaethene → CPOC(=O)CCN   15   -31
hydrogen bromide → NCCC(O)(O)Br   21   -1
1,3-butadiene → C=CC(C)OC(=O)CCN   38   -14
methanol → COC(O)(O)CCN   39   -4
methanethiol → CSC(O)(O)CCN   42   +3
hydrogen sulfide → NCCC(O)(O)S   42   +8